Isomers, calculated energies in kJ/mol (gas phase, no zero-point energy; best shapes found; machine-learned potential, ±2 kJ/mol)

isomer,energy
N=CC(=S)NO,0
N=CC1(S)NO1,107
N[C@H]1S[C@@]12NO2,133

isomer,energy
CO/C(CBC(C)N)=N\S,0
CO/C(=C\BC(C)N)NS,2
CO/C(=C\[BH-]1CC1[NH3+])NS,123